Computed reactant, transition state and product (gas phase, electronic energies; from a machine-learned potential, ±3 kJ/mol)

NC(N)C[C@@H]1CO[C@H](CF)C1 → N.N=CC[C@@H]1CO[C@H](CF)C1 (loss of ammonia)

26
reactant, positions in Å
N 0.953 3.054 -1.893
C 0.119 2.125 -1.125
N -0.828 1.437 -1.981
C 0.922 1.108 -0.316
C 0.118 0.290 0.681
C 0.997 -0.481 1.654
O 0.147 -1.454 2.245
C -0.876 -1.800 1.308
C -0.768 -3.261 0.951
F 0.402 -3.503 0.243
C -0.725 -0.852 0.114
H 1.540 3.597 -1.272
H 1.577 2.530 -2.499
H -0.456 2.739 -0.429
H -0.336 0.779 -2.574
H -1.261 2.114 -2.596
H 1.697 1.659 0.223
H 1.443 0.437 -1.011
H -0.526 0.959 1.259
H 1.411 0.132 2.452
H 1.817 -0.971 1.116
H -1.841 -1.661 1.805
H -1.607 -3.566 0.324
H -0.736 -3.870 1.852
H -0.171 -1.348 -0.685
H -1.680 -0.523 -0.285

26
transition state, 240 kJ/mol above the reactant
N 0.794 2.954 -2.044
C -0.030 2.033 -1.042
N -0.967 1.536 -1.971
C 0.898 1.092 -0.297
C 0.155 0.254 0.733
C 1.077 -0.573 1.615
O 0.242 -1.548 2.221
C -0.846 -1.836 1.338
C -0.789 -3.281 0.914
F 0.333 -3.512 0.128
C -0.751 -0.843 0.176
H 0.887 3.941 -1.817
H 1.695 2.562 -2.296
H -0.465 2.760 -0.346
H -0.723 0.580 -2.217
H -0.080 2.555 -2.707
H 1.678 1.668 0.212
H 1.392 0.431 -1.017
H -0.434 0.915 1.376
H 1.557 -0.001 2.409
H 1.850 -1.057 1.007
H -1.774 -1.700 1.901
H -1.670 -3.543 0.325
H -0.717 -3.930 1.785
H -0.262 -1.317 -0.676
H -1.719 -0.472 -0.148

26
product, +42 kJ/mol relative to the reactant
N 1.591 3.890 -2.055
C -0.424 1.540 -1.240
N -0.774 1.368 -2.451
C 0.600 0.771 -0.464
C -0.009 0.088 0.752
C 0.992 -0.696 1.584
O 0.203 -1.572 2.376
C -0.946 -1.956 1.619
C -0.850 -3.412 1.235
F 0.192 -3.603 0.337
C -1.025 -1.006 0.415
H 1.632 4.901 -2.062
H 2.349 3.569 -2.643
H -0.925 2.339 -0.692
H -0.243 0.597 -2.860
H 0.734 3.627 -2.526
H 1.373 1.476 -0.147
H 1.068 0.025 -1.112
H -0.479 0.835 1.397
H 1.584 -0.079 2.257
H 1.663 -1.269 0.934
H -1.815 -1.851 2.274
H -1.771 -3.745 0.754
H -0.643 -4.022 2.111
H -0.713 -1.524 -0.493
H -2.030 -0.622 0.261

Changing bonds at start, saddle and product (Å; atoms numbered as listed): N1–C2 1.47, 1.59, 3.20; N3–H16 1.01, 1.54, 2.72; N1–H16 2.51, 1.17, 1.01


C[C@H](C#CP)[C@@](C)(O)C=S → C/C(O)=C\S.C=CC#CP

21
reactant, positions in Å
C 0.916 1.208 1.221
C 0.025 0.870 0.023
C -1.271 0.362 0.476
C -2.326 -0.086 0.866
P -3.951 -0.538 1.396
C 0.680 -0.132 -0.967
C 1.078 -1.432 -0.306
O -0.242 -0.472 -2.000
C 1.832 0.583 -1.647
S 3.411 0.345 -1.437
H 1.896 1.546 0.891
H 1.041 0.335 1.858
H 0.453 1.996 1.812
H -0.157 1.792 -0.542
H -4.102 -1.657 0.547
H -3.566 -1.318 2.507
H 1.903 -1.284 0.386
H 1.398 -2.135 -1.071
H 0.220 -1.844 0.220
H -0.832 0.269 -2.159
H 1.490 1.332 -2.362

21
transition state, 155 kJ/mol above the reactant
C 1.034 1.704 1.315
C -0.155 1.510 0.564
C -1.136 0.567 0.883
C -1.997 -0.261 1.140
P -3.413 -1.235 1.522
C 0.536 -0.447 -1.461
C 0.647 -1.666 -0.628
O -0.596 -0.447 -2.199
C 1.474 0.541 -1.584
S 2.916 0.607 -0.689
H 1.956 1.219 0.651
H 1.079 1.179 2.263
H 1.381 2.731 1.370
H -0.388 2.199 -0.239
H -3.212 -2.242 0.552
H -2.840 -1.990 2.569
H 1.585 -1.669 -0.083
H 0.588 -2.543 -1.274
H -0.192 -1.704 0.068
H -0.617 0.344 -2.747
H 1.252 1.347 -2.280

21
product, +59 kJ/mol relative to the reactant
C 0.722 2.334 1.947
C -0.106 2.068 0.929
C -1.087 1.037 0.952
C -1.914 0.147 0.933
P -3.253 -1.000 0.912
C 0.437 -0.905 -1.447
C 0.645 -2.023 -0.492
O -0.752 -1.034 -2.101
C 1.255 0.135 -1.671
S 2.830 0.324 -0.909
H 2.442 1.067 0.138
H 0.686 1.763 2.863
H 1.442 3.136 1.872
H -0.049 2.652 0.019
H -2.830 -1.731 -0.220
H -2.710 -1.921 1.834
H 1.639 -1.985 -0.062
H 0.497 -2.973 -1.003
H -0.097 -1.948 0.305
H -0.871 -0.280 -2.683
H 0.969 0.884 -2.400

Changing bonds at start, saddle and product (Å; atoms numbered as listed): C1–H11 1.09, 1.24, 2.80; C2–C6 1.55, 2.90, 3.84; S10–H11 3.03, 1.76, 1.34


C=C1NC(CO)=C1C → C=C=C(C)C(=N)CO (ring opening)

17
reactant, positions in Å
C 1.463 0.961 2.002
C 0.808 0.322 1.040
N 0.548 -1.109 0.862
C -0.071 -0.704 -0.394
C -0.750 -1.643 -1.315
O -1.779 -2.359 -0.647
C 0.076 0.626 -0.201
C -0.407 1.871 -0.841
H 1.559 2.036 1.971
H 1.903 0.421 2.828
H 1.397 -1.657 0.752
H -0.022 -2.340 -1.744
H -1.211 -1.092 -2.133
H -1.482 -2.506 0.255
H -1.005 2.458 -0.143
H 0.425 2.496 -1.167
H -1.022 1.645 -1.710

17
transition state, 141 kJ/mol above the reactant
C 1.899 1.111 1.758
C 0.877 0.689 1.046
N 0.318 -1.240 1.009
C -0.140 -0.714 -0.143
C -0.575 -1.534 -1.311
O -1.624 -2.435 -0.988
C -0.023 0.671 -0.003
C -0.760 1.805 -0.635
H 2.555 1.874 1.359
H 2.102 0.704 2.736
H 0.835 -2.116 0.863
H 0.296 -2.080 -1.693
H -0.945 -0.892 -2.109
H -1.503 -2.711 -0.076
H -1.382 2.320 0.098
H -0.084 2.539 -1.074
H -1.415 1.434 -1.420

17
product, -3 kJ/mol relative to the reactant
C 1.564 1.674 1.908
C 0.936 1.106 0.915
N 1.439 -1.566 0.114
C 0.380 -0.944 -0.237
C -0.835 -1.630 -0.825
O -2.026 -1.320 -0.122
C 0.289 0.532 -0.072
C -0.534 1.324 -1.057
H 2.588 2.004 1.798
H 1.082 1.821 2.864
H 1.319 -2.567 -0.038
H -0.655 -2.707 -0.852
H -0.997 -1.290 -1.848
H -1.905 -1.577 0.794
H -1.578 1.018 -1.021
H -0.469 2.384 -0.834
H -0.169 1.167 -2.073

Bond lengths, start to saddle to product (Å; atoms in order): C2–N3 1.46, 2.01, 2.83